Calculated reactions, lowest barriers found (gas phase, no zero-point energy; reactants and products apart; from a machine-learned potential, ±0.6 kcal/mol)

Reactant: NC1=C([SiH3])NC1
Product: C=C(N)C(=N)[SiH3]
Reaction energy: -21 kcal/mol
Barrier: 31 kcal/mol

Reactant: NC1=C([SiH3])NC1
Product: NC1=[C-][NH+]([SiH3])C1
Reaction energy: 39 kcal/mol
Barrier: 44 kcal/mol

Reactant: NC1=C([SiH3])NC1
Product: NC1=C([SiH2-])[NH2+]C1
Reaction energy: 43 kcal/mol
Barrier: 60 kcal/mol

Reactant: NC1=C([SiH3])NC1
Product: NC1=CN([SiH3])C1
Reaction energy: -8 kcal/mol
Barrier: 71 kcal/mol

Reactant: NC1=C([SiH3])NC1
Product: N=C1CNC1[SiH3]
Reaction energy: -3 kcal/mol
Barrier: 76 kcal/mol

Reactant: NC1=C([SiH3])NC1
Product: CNC([SiH3])=C=N
Reaction energy: -1 kcal/mol
Barrier: 94 kcal/mol

* * *

Reactant: CN=C=CON.COn1nc[nH]o[nH]1
Product: CN=C=CON.CON1N=C[N-]O[NH2+]1
Reaction energy: 26 kcal/mol
Barrier: 30 kcal/mol

Reactant: CN=C=CON.COn1nc[nH]o[nH]1
Product: C=N/C(=C/ON)N1CNONN1OC
Reaction energy: -24 kcal/mol
Barrier: 39 kcal/mol

* * *

Reactant: C[C@@H]1N[C@@H](Cl)CCO1
Product: CC1N=CCCO1.Cl
Reaction energy: 17 kcal/mol
Barrier: 22 kcal/mol

Reactant: C[C@@H]1N[C@@H](Cl)CCO1
Product: CC1NC=CCO1.Cl
Reaction energy: 20 kcal/mol
Barrier: 27 kcal/mol

Reactant: C[C@@H]1N[C@@H](Cl)CCO1
Product: C/C=N/C(Cl)CCO
Reaction energy: 10 kcal/mol
Barrier: 65 kcal/mol

Reactant: C[C@@H]1N[C@@H](Cl)CCO1
Product: C=CNC(Cl)CCO
Reaction energy: 15 kcal/mol
Barrier: 67 kcal/mol

Reactant: C[C@@H]1N[C@@H](Cl)CCO1
Product: CC1[NH2+][C-](Cl)CCO1
Reaction energy: 56 kcal/mol
Barrier: 85 kcal/mol